Loss of hydrogen fluoride, calculated barrier and reaction energy (electronic energies, gas phase; products apart; closed-shell steps only; ±2 kJ/mol)

barrier, reaction energy in kJ/mol
- C#C[C@@H](C)[C@@H](F)S → C#C/C(C)=C/S.F: 243, 36
- O=C1N=C(F)NCS1 → F.O=C1N=C=NCS1: 273, 180
- CC(F)C1(F)CCC1 → CC(F)=C1CCC1.F: 277, 74
- CC1=C[C@@](C)(F)[C@@H](C)C1 → C=C1C=C(C)CC1C.F: 208, 58
- C=C/N=C\C(C)F → C=CN=C=CC.F: 319, 74
- C/C(F)=C(\C(=O)F)C1CC1 → C=C=C(C(=O)F)C1CC1.F: 329, 110
- CNCN1CC(F)CO1 → CNCN1CC=CO1.F: 294, 39
- CC1=C[C@@](C)(F)[C@@H](C)C1 → CC1=CC(C)C(C)=C1.F: 206, 55
- NC(F)N1CC1 → F.N=CN1CC1: 141, 57
- CNSC(F)=S → C[N+]#S#C[S-].F: 204, 207
- CN[C@@](O)(C(=O)F)[C@H](C)O → CN[C@@]1(O)C(=O)O[C@H]1C.F: 209, 71
- CC1(F)OCP1N → C=C1OCP1N.F: 218, 87
- C=C1S[C@@H](C)[C@]1(O)F → C=C1SC(C)C1=O.F: 174, 19
- C=CC1=C(F)CCC1SC → C=CC1=C=CCC1SC.F: 463, 303